Isomers by computed energy, kJ/mol (gas phase, no zero-point energy; best shapes found; machine-learned potential, ±3 kJ/mol)

CC(C)(C)[N+]1=C(O)C(F)C1 < CC(C)(C)N(C#[O+])CCF < CC(C)(C)[NH+]1CC(F)C1=O
0, 10, 34

O/N=C1\CC=NP1F < [O-]/N=C1\CC=[NH+]P1F < FP1NC2CC1=NO2
0, 135, 148

N#CC(=N)C=S < N#CC12[CH-][S+]1N2 < [C]1N2[C@H]3SN[C@]132
0, 51, 400

NCC1=NC(F)CN=CO1 < C=NC(F)/N=C(\C=O)CN < C=N[C@H]1O[C@@]1(CN)/N=C\F
0, 75, 121

CC(=O)/N=C(\C=C(/F)Br)CO < CC(=O)/N=C(/C=C(\F)Br)CO < C/C(O)=N/C(=C=C(F)Br)CO
0, 6, 97

N[C@@H]1CC=CS[C@H]1C(=O)O < N[C@@H]1C[C@H](C=S)[C@H]1C(=O)O < N[C@H]1C=C(O)O[C@@H](C=S)C1 < N[C@@H](C=C=O)C[C@@H](O)C=S
0, 87, 137, 190